Lowest calculated barriers found (gas phase, no zero-point energy; products apart; closed-shell steps only)

COC(=N)Cc1cccs1
* C=C1CC=CS1.COC#N, activation energy 66.5 ± 0.7 kcal/mol; reaction energy 49.0 ± 0.7 kcal/mol
* CO/C(N)=C/c1cccs1, activation energy 71.0 ± 0.7 kcal/mol; reaction energy 7.5 ± 0.7 kcal/mol  ([1,3] hydrogen shift)
* CO/C([NH-])=C/C1C=CC=[S+]1, activation energy 76.5 ± 2.1 kcal/mol; reaction energy 61.8 ± 2.1 kcal/mol  ([1,2] hydrogen shift)
* CO[C@@H]1N[C@@H]1c1cccs1, activation energy 80.4 ± 2.1 kcal/mol; reaction energy 31.1 ± 0.7 kcal/mol
* COC#N.Cc1cccs1, activation energy 104.2 ± 0.7 kcal/mol; reaction energy 28.3 ± 0.7 kcal/mol

* * *

NC(O)S
* NC=O.S, activation energy 26.9 ± 0.3 kcal/mol; reaction energy -4.0 ± 0.3 kcal/mol  (loss of hydrogen sulfide)
* [NH3+]C(O)[S-], activation energy 29.2 ± 0.3 kcal/mol; reaction energy 16.4 ± 0.3 kcal/mol  ([1,3] hydrogen shift)
* N=CO.S, activation energy 36.1 ± 0.3 kcal/mol; reaction energy 6.8 ± 0.3 kcal/mol  (loss of hydrogen sulfide)
* NC=S.O, activation energy 36.2 ± 0.3 kcal/mol; reaction energy -0.9 ± 0.3 kcal/mol  (loss of water)
* N.O=CS, activation energy 39.5 ± 0.3 kcal/mol; reaction energy 4.3 ± 0.3 kcal/mol  (loss of ammonia)
* N=CS.O, activation energy 54.0 ± 0.3 kcal/mol; reaction energy 10.2 ± 0.3 kcal/mol  (loss of water)

* * *

COC(=N)Cc1ccco1
* CO.N#CCc1ccco1, activation energy 65.8 ± 0.7 kcal/mol; reaction energy 14.8 ± 0.7 kcal/mol  (loss of methanol)
* CO/C(N)=C\c1ccco1, activation energy 67.0 ± 0.7 kcal/mol; reaction energy 11.2 ± 0.7 kcal/mol  ([1,3] hydrogen shift)
* COC(=N)C=C=C/C=C\O, activation energy 87.7 ± 0.7 kcal/mol; reaction energy 35.3 ± 0.8 kcal/mol
* C=C=CC(=O)CC(=N)OC, activation energy 95.2 ± 0.7 kcal/mol; reaction energy 27.6 ± 0.7 kcal/mol
* N=C1C[C@@H]2C=C[C@@H](CO1)O2, activation energy 97.7 ± 0.7 kcal/mol; reaction energy 73.0 ± 0.7 kcal/mol
* COC#N.Cc1ccco1, activation energy 104.4 ± 0.7 kcal/mol; reaction energy 27.5 ± 0.7 kcal/mol